Lowest calculated barriers found (electronic energies, gas phase; reactants and products apart; closed-shell steps only; from a machine-learned potential)

product, barrier, reaction energy (kcal/mol)

Start: CCC1=CCCC(=O)O1
C=C=O.C=CC(=O)CC	68.0 ± 0.4	42.7 ± 0.4
CCC(=O)CCC=C=O	68.4 ± 0.4	20.1 ± 0.4
CCC(=O)/C=C\CC=O	76.3 ± 0.4	20.6 ± 0.4
CC=C=CCCC(=O)O	76.5 ± 0.4	21.1 ± 0.4

Start: CC(CP)OC=O
C/C=C\P.O=CO	49.5 ± 0.5	17.3 ± 0.5
C=CCP.O=CO	52.7 ± 0.5	18.4 ± 0.5
C[C@H]1CP[C@H](O)O1	56.6 ± 0.5	5.2 ± 0.5
CC(P)COC=O	64.6 ± 0.5	2.2 ± 0.5
C[C@H]1CP[C@@H](O)O1	68.2 ± 0.5	4.9 ± 0.5
CC1CPOCO1	71.9 ± 0.5	-4.5 ± 0.5

Start: C=C1OCCC1(O)F
C=C1OCCC1=O.F	40.0 ± 0.6	7.0 ± 0.6
C[C@]12OCC[C@@]1(F)O2	47.9 ± 0.6	9.4 ± 0.6
C=C1OCC=C1O.F	57.0 ± 0.6	14.9 ± 0.6
O=C1CCCC1(O)F	62.7 ± 2.1	-18.8 ± 0.6
C=C1OCC=C1F.O	78.7 ± 0.6	19.9 ± 0.6
C=C(OCC)C(=O)F	85.8 ± 0.6	-1.1 ± 0.6
C=C1OC[C@H](F)[C@@H]1O	87.6 ± 0.6	8.8 ± 0.6

Start: CC[C@H](ON)[C@](C)(F)P
CCC(ON)C(C)=P.F	51.6 ± 0.6	10.3 ± 0.6

Start: CC1(C)CC[C@H]1C[C@](C)(O)F
CC(=O)CC1CCC1(C)C.F	41.4 ± 0.8	9.9 ± 0.8
C=C(O)CC1CCC1(C)C.F	54.1 ± 0.8	21.6 ± 0.8
C=C(CC(C)(O)F)C(C)(C)C	86.9 ± 2.1	-0.5 ± 0.8

Start: C1=NSCS1.CC(=N)BO
CC(=N)C1SCSN1BO	33.0 ± 0.8	-35.0 ± 0.7
CC(=N)[BH-](O)N1CSC=[S+]1	65.6 ± 0.7	11.9 ± 0.7

Start: O=C(F)/C=N/CCO
C=NCC(=O)F.C=O	49.5 ± 0.6	21.8 ± 0.6
O=C(F)C1NCCO1	60.7 ± 0.6	-6.5 ± 0.6
C=C/N=C/C(=O)F.O	62.7 ± 0.6	9.5 ± 0.6
OCCN=C=C(O)F	82.5 ± 0.6	41.0 ± 0.6
OC/C=N/C=C(/O)F	98.0 ± 0.6	19.6 ± 0.6

Start: C=C(N)N([SiH3])C(C)CC
C/C(N)=N\[SiH3].C=CCC	51.8 ± 0.6	10.1 ± 0.6
C/C(N)=N\[SiH3].C/C=C\C	52.3 ± 0.6	8.7 ± 0.6
CCC(C)N([SiH3])C(C)=N	54.8 ± 0.6	-8.6 ± 0.6
C=C([NH-])[NH+]([SiH3])C(C)CC	55.1 ± 0.6	40.3 ± 0.6
C/C=C\C.C=C(N)N[SiH3]	76.8 ± 0.6	17.1 ± 0.6
C=C(N)N[SiH3].C=CCC	77.7 ± 0.6	18.6 ± 0.6
[CH-]=C([NH3+])N([SiH3])C(C)CC	81.9 ± 0.6	75.3 ± 0.6

Start: C[C@]1(Br)C[C@H]2ON[C@@H](O)[C@H]21
C[C@]1(Br)C[C@H]2ON=C[C@H]21.O	54.6 ± 0.7	-0.3 ± 0.7
CC(Br)(/C=C(/N)O)CC=O	55.9 ± 0.7	-42.6 ± 0.7
C[C@]1(Br)C[C@@H](ON)[C@H]1C=O	64.2 ± 0.8	6.5 ± 0.7
C[C@]1(Br)C=C[C@H]1[C@H](O)NO	69.7 ± 0.7	13.6 ± 0.7
C[C@@]1(Br)C[C@H](ONC=O)C1	88.2 ± 0.7	-2.4 ± 0.7

Start: CC(=O)C(S)(Br)CP
Br.CC(=O)C(=S)CP	37.5 ± 0.6	12.6 ± 0.6
C/C([O-])=C(/CP)[SH+]Br	38.4 ± 2.1	22.1 ± 0.6
CC(=O)C(P)(S)CBr	48.1 ± 0.6	-1.3 ± 0.6
C[C@]1(O)PC[C@]1(S)Br	55.4 ± 0.6	4.6 ± 0.6
C.O=C1SC1(Br)CP	67.6 ± 0.6	22.6 ± 0.6
CC(=O)C(P)(Br)CS	73.7 ± 0.7	-0.6 ± 0.6

Start: OC12CCC1=NCO2
C=NC1(C(=O)O)CC1	34.6 ± 0.6	-20.8 ± 0.6
O=C1CC/C1=N/CO	38.8 ± 0.6	-9.2 ± 0.6
CCc1ncoc1O	61.7 ± 0.6	-33.5 ± 0.6
C=C.OC1=C=NCO1	64.0 ± 0.6	52.9 ± 0.6

Start: CC(C(=O)OF)N(N)O
CC(OC(=O)F)N(N)O	23.8 ± 0.7	-87.3 ± 0.6
CC(N=N)C(=O)OF.O	39.1 ± 0.7	-16.3 ± 0.6
CC(N=O)C(=O)OF.N	41.7 ± 0.6	7.2 ± 0.6
C/C(=N\N)C(=O)OF.O	45.0 ± 0.7	-25.9 ± 0.6